Calculated reactions, lowest barriers found (electronic energies, gas phase; products apart; closed-shell steps only; ±1.1 kcal/mol)

FC(F)(F)OCC(=S)Oc1ccccc1

| product | barrier (kcal/mol) | reaction energy (kcal/mol) | kind |
|---|---|---|---|
| FC(F)(F)O/C=C(\S)Oc1ccccc1 | 65.4 | +12.3 |  |
| FC(F)(F)OC=C=S.Oc1ccccc1 | 72.8 | +34.8 |  |